Easiest computed reactions found for CC(=O)CO, by partner (electronic energies, gas phase; reactants and products apart; closed-shell steps only; ±0.6 kcal/mol)

barrier and reaction energy in kcal/mol
nitric acid → C=C(O)CO.O=[N+]([O-])O   21.7   13.1
imidazole → C[C@@](O)(CO)[C@@H]1C=NC=N1   40.9   3.0
cyclopentadiene → C[C@@]1(CO)O[C@H]2C=C[C@@H]1C2   24.9   -4.7
ammonia → CC(N)(O)CO   29.5   -8.6
trimethylphosphine → C.CC(=O)COP(C)C   73.4   -7.9
2-methoxybutadiene → C=C(CCO/C(C)=C\O)OC   41.5   -3.7
methylenetrimethylphosphorane → C=C(CO)OP(C)(C)(C)C   8.2   -12.3